Computed reactions, easiest found (gas phase, electronic energies; reactants and products apart; closed-shell steps only; machine-learned potential)

Start: CC(C)(C)CC(=O)CC(=O)N=[N+]=[N-]

| product | barrier (kJ/mol) | reaction energy (kJ/mol) | kind |
|---|---|---|---|
| CC(C)(C)CC(=O)CN=C=O.N#N | 114 ± 4 | -230 ± 4 | loss of nitrogen |
| CC(C)(C)CC(=O)C/N=N\N=C=O | 305 ± 4 | +77 ± 4 | [1,4] shift of a group |
| CC(C)(C)/C=C(\O)CC(=O)N=[N+]=[N-] | 313 ± 4 | +41 ± 4 | [1,3] hydrogen shift |

---

Start: O=C(COS(=O)(=O)O)CC(F)(F)F

| product | barrier (kJ/mol) | reaction energy (kJ/mol) | kind |
|---|---|---|---|
| O=S1(=O)OCC(O)(CC(F)(F)F)O1 | 95 ± 4 | +3 ± 4 |  |
| O=S(=O)(O)O/C=C(\O)CC(F)(F)F | 144 ± 4 | +40 ± 4 |  |
| O=S(=O)(O)OC/C(O)=C\C(F)(F)F | 300 ± 4 | +55 ± 4 | [1,3] hydrogen shift |
| CC(F)(F)F.O=C1COS(=O)(=O)O1 | 305 ± 4 | +29 ± 4 |  |
| O=S(=O)(O)O/C=C(/O)CC(F)(F)F | 313 ± 4 | +50 ± 4 | [1,3] hydrogen shift |
| F.O=C(C=C(F)F)COS(=O)(=O)O | 322 ± 4 | +123 ± 4 | loss of hydrogen fluoride |

---

Start: CC(=O)OCC(=O)CN[N+](=O)[O-]

| product | barrier (kJ/mol) | reaction energy (kJ/mol) | kind |
|---|---|---|---|
| CC(=O)OCC(=O)C/N=[N+](\[O-])O | 178 ± 4 | +39 ± 4 | [1,3] hydrogen shift |
| CC(=O)OCC(=O)C=N.O=NO | 210 ± 4 | +20 ± 4 |  |
| C=N.CC(=O)OCC(=O)ON=O | 267 ± 4 | +19 ± 4 |  |
| CC(=O)OC1ON(O)NCC1=O | 277 ± 9 | +58 ± 4 |  |
| CC(=O)OCC(=O)CO[N+](=N)[O-] | 327 ± 4 | +72 ± 4 | [1,3] shift of a group |

---

Start: CC(=O)CCC(=O)O

| product | barrier (kJ/mol) | reaction energy (kJ/mol) | kind |
|---|---|---|---|
| CC1(O)CCC(=O)O1 | 189 ± 1 | -4 ± 1 |  |
| CC1(O)CC=C(O)O1 | 210 ± 1 | +100 ± 1 |  |
| CC1=CCC(O)(O)O1 | 216 ± 1 | +80 ± 1 |  |
| C=C1CCC(O)(O)O1 | 235 ± 1 | +85 ± 1 |  |
| C=C(O)CCC(=O)O | 292 ± 1 | +47 ± 1 | [1,3] hydrogen shift |
| C/C(O)=C/CC(=O)O | 301 ± 1 | +38 ± 1 | [1,3] hydrogen shift |
| CC(=O)CC=C(O)O | 315 ± 1 | +103 ± 1 | [1,3] hydrogen shift |
| CCC(C)=O.O=C=O | 319 ± 1 | -15 ± 1 | loss of carbon dioxide |
| CC(=O)CC=C=O.O | 337 ± 1 | +164 ± 1 | loss of water |
| O=C1CCC(O)(O)C1 | 346 ± 1 | +45 ± 1 |  |
| O.O=C1CCC(=O)C1 | 362 ± 1 | +86 ± 1 | loss of water |

---

Start: C=C(S)CCC.N#CN1C=NO1

| product | barrier (kJ/mol) | reaction energy (kJ/mol) | kind |
|---|---|---|---|
| CCCC(=[SH+])CO/N=C\[N-]C#N | 52 ± 4 | -120 ± 4 |  |
| CCCC(=S)CC1NON1C#N | 98 ± 4 | -74 ± 4 | addition |
| CCCC(=S)C/N=C/N1C=NO1 | 120 ± 4 | -85 ± 4 | addition |
| C=C(CCC)SC1NON1C#N | 186 ± 4 | -44 ± 4 | addition |

---

Start: CC(=O)NCC(=O)CC1CO1

| product | barrier (kJ/mol) | reaction energy (kJ/mol) | kind |
|---|---|---|---|
| CC(=O)NCC(=O)/C=C/CO | 234 ± 3 | -50 ± 3 |  |
| CC(=O)NCC(=O)CCC=O | 263 ± 9 | -91 ± 3 |  |
| C=C(O)NCC(=O)CC1CO1 | 294 ± 3 | +115 ± 3 | [1,3] hydrogen shift |
| CC(=O)NC/C(O)=C/C1CO1 | 297 ± 3 | +27 ± 3 | [1,3] hydrogen shift |
| C.O=C=NCC(=O)CC1CO1 | 373 ± 3 | +72 ± 3 | loss of methane |

---

Start: C=C1C[C@H](F)N(C#CC)[C@H]1C

| product | barrier (kJ/mol) | reaction energy (kJ/mol) | kind |
|---|---|---|---|
| C=CC(=C)CC(F)N=C=CC | 214 ± 3 | +18 ± 3 |  |
| C=C1[CH-]C(F)[NH+](C#CC)C1C | 315 ± 3 | +256 ± 3 | hydrogen shift |

---

Start: NC(=O)CC(=O)CC=O

| product | barrier (kJ/mol) | reaction energy (kJ/mol) | kind |
|---|---|---|---|
| NC1(O)CC(=O)C=CO1 | 115 ± 3 | +33 ± 3 |  |
| NC1=CC(=O)CC(O)O1 | 138 ± 3 | +16 ± 3 |  |
| C=C(O)CC=O.N=C=O | 191 ± 3 | +108 ± 3 | loss of isocyanic acid |
| N=C(O)CC(=O)CC=O | 200 ± 3 | +58 ± 3 | [1,3] hydrogen shift |
| N/C(O)=C\C(=O)CC=O | 228 ± 3 | +30 ± 3 | [1,3] hydrogen shift |
| NC(=O)C/C(O)=C\C=O | 249 ± 3 | 0 ± 3 | [1,3] hydrogen shift |